[1,5] hydrogen shift: 16 computed examples (gas phase, electronic energies; closed-shell steps only)

(reaction energy, barrier; eV)
C=CN(C)C(S)C(=C)C | C=C(C)C([S-])/[N+](C)=C\C | 0.75 ± 0.03 | 1.02 ± 0.03
C=C/C(=C\O)CC(C)CC | C/C=C(\C=O)CC(C)CC | -0.42 ± 0.02 | 1.03 ± 0.02
COC/N=C(/N)C#CO | CO/C=N/C(N)=C=CO | -0.62 ± 0.03 | 1.47 ± 0.03
N=C=C(C(=O)F)C1=NN1 | N#C/C(C1=NN1)=C(\O)F | -0.06 ± 0.03 | 1.54 ± 0.03
N=C=C1CC=NC1=C=O | N#CC1=C(C=O)N=CC1 | -1.40 ± 0.03 | 1.67 ± 0.03
C#C/N=C(\COC)OC | C=C=N/C(=C\OC)OC | 0.06 ± 0.03 | 2.35 ± 0.03
CC(N)=C=C=C=S | C=C(N)C#CC=S | -0.17 ± 0.02 | 2.41 ± 0.02
NCSC(=O)C=O | [NH2+]=CS/C([O-])=C\O | 2.00 ± 0.09 | 2.43 ± 0.09
FC1=CC(F)ON=C1S | FC1=CC(F)=C(S)NO1 | 0.69 ± 0.03 | 2.43 ± 0.03
C=C/C(=C(/C)N)C(C)(C)O | C/C=C(/C(C)=N)C(C)(C)O | -0.10 ± 0.03 | 2.66 ± 0.03
C/C=C/C(=O)C(=O)C(C)N | C=C/C=C(\O)C(=O)C(C)N | 0.12 ± 0.03 | 2.87 ± 0.03
C=C1SCC=C1P | Cc1sccc1P | -0.69 ± 0.02 | 3.42 ± 0.02
C/C(F)=C(\F)C=N | C=C(F)/C(F)=C/N | -0.03 ± 0.02 | 3.86 ± 0.02
C=CC1=CCCC1=O | C/C=C1/C=CCC1=O | 0.06 ± 0.01 | 3.92 ± 0.02
CC/C(N)=C(\F)C#N | C/C=C(/N)C(F)=C=N | 1.44 ± 0.02 | 4.01 ± 0.02
O=C1C=CCCN1 | OC1=CC=CCN1 | 0.91 ± 0.02 | 4.35 ± 0.02